Isomers by computed energy, kcal/mol (gas phase, electronic energies; best shapes found; from a machine-learned potential, ±0.6 kcal/mol)

C[C@H]1SC[C@@](F)(/C=C/N)[C@@H]1N < C[C@H]1C(=N)[C@](F)(CS)C[C@H]1N < C/C=C(\N)C(F)(/C=C/N)CS ≈ C/C=C(\N)[C@]1(F)CS[C@H]1CN < C[C@H]1C(=N)[C@](F)(CS)[C@H]1CN < C/C=C(\N)C(F)(/[C-]=C/[NH3+])CS
0, 2, 18, 18, 24, 83

CC(=N)C1=C(C)CSC1 < CC1=C[C-](C)[NH+]=CSC1 < CC1=C=C(C)NCSC1 < C=C(C#CC)CSCN < C=NC(C)=C=C(C)CS < C=C1[C-]=C(C)CSC[NH2+]1
0, 30, 36, 39, 40, 84

C=C(N)[Si](C)(C)NC < CN[Si](C)(C)C(C)=N < CN1C(C)(N)[Si]1(C)C < [CH-]=C([NH3+])[Si](C)(C)NC
0, 1, 29, 67

CC(=C=N)NC[SiH](C)F < C=C(C(=N)F)[SiH](C)CN < C[Si@H]1CN[C@]1(C)C(=N)F
0, 20, 26